Lowest calculated barriers found (electronic energies, gas phase; relative to separate molecules; products apart, ions in contact; closed-shell steps only)

reactant: N#CN(Br)CF.NC1=CSCO1
product: Br.N#CN(CF)C1SCOC1=N
reaction energy: -146 ± 4 kJ/mol
barrier: 58 ± 9 kJ/mol

reactant: N#CN(Br)CF.NC1=CSCO1
product: N[C@@]12N=C(N(Br)CF)[C@@H]1SCO2
reaction energy: -101 ± 4 kJ/mol
barrier: 101 ± 4 kJ/mol

reactant: N#CN(Br)CF.NC1=CSCO1
product: N=C(NC1=CSCO1)N(Br)CF
reaction energy: -96 ± 4 kJ/mol
barrier: 214 ± 4 kJ/mol

reactant: COCOC(C)=[NH2+]
product: C=O.C=O.CC=[NH2+]
reaction energy: 138 ± 2 kJ/mol
barrier: 250 ± 2 kJ/mol

reactant: COCOC(C)=[NH2+]
product: COC[OH+]C(C)=N
reaction energy: 182 ± 2 kJ/mol
barrier: 256 ± 2 kJ/mol

reactant: COCOC(C)=[NH2+]
product: C=[O+]C.CC(=N)O
reaction energy: 182 ± 2 kJ/mol
barrier: 261 ± 2 kJ/mol

reactant: COCOC(C)=[NH2+]
product: CC=[NH2+].COC=O
reaction energy: 4 ± 2 kJ/mol
barrier: 263 ± 2 kJ/mol

reactant: COCOC(C)=[NH2+]
product: C=O.COC(C)=[NH2+]
reaction energy: 32 ± 2 kJ/mol
barrier: 290 ± 2 kJ/mol

reactant: COCOC(C)=[NH2+]
product: CC1=[NH+]CO1.CO
reaction energy: 95 ± 2 kJ/mol
barrier: 297 ± 2 kJ/mol

reactant: COCOC(C)=[NH2+]
product: C=O.C[NH2+]C(C)=O
reaction energy: 46 ± 2 kJ/mol
barrier: 332 ± 2 kJ/mol

reactant: COCOC(C)=[NH2+]
product: CC(=[NH2+])COCO
reaction energy: 3 ± 2 kJ/mol
barrier: 431 ± 2 kJ/mol

reactant: CNOCF.NC(F)N=O
product: CN(OCF)N(O)C(N)F
reaction energy: -67 ± 3 kJ/mol
barrier: 131 ± 3 kJ/mol

reactant: O/N=C\C=C(/O)COCF
product: O=C(/C=C\NO)COCF
reaction energy: 6 ± 3 kJ/mol
barrier: 173 ± 3 kJ/mol

reactant: O/N=C\C=C(/O)COCF
product: O=N/C=C\C(O)COCF
reaction energy: 100 ± 3 kJ/mol
barrier: 204 ± 3 kJ/mol

reactant: C[SiH2]C(C)(Cl)SSC
product: CSS[C@@H](C)[Si@@H](C)Cl
reaction energy: -165 ± 2 kJ/mol
barrier: 145 ± 2 kJ/mol

reactant: C[SiH2]C(C)(Cl)SSC
product: C=C([SiH2]C)SSC.Cl
reaction energy: 68 ± 2 kJ/mol
barrier: 158 ± 2 kJ/mol

reactant: C[SiH2]C(C)(Cl)SSC
product: CC(=S)Cl.C[SiH2]SC
reaction energy: 39 ± 2 kJ/mol
barrier: 206 ± 2 kJ/mol

reactant: C[SiH2]C(C)(Cl)SSC
product: CSS[Si@@H](C)[C@H](C)Cl
reaction energy: -100 ± 2 kJ/mol
barrier: 262 ± 2 kJ/mol

reactant: CC(C)=C=C(O)CCS
product: CC1(C)C=C(O)CCS1
reaction energy: -134 ± 3 kJ/mol
barrier: 170 ± 9 kJ/mol

reactant: CC(C)=C=C(O)CCS
product: CC(C)=CC(=O)CCS
reaction energy: -103 ± 3 kJ/mol
barrier: 199 ± 3 kJ/mol

reactant: CC(C)=C=C(O)CCS
product: C=CC(O)=C=C(C)C.S
reaction energy: 80 ± 3 kJ/mol
barrier: 321 ± 3 kJ/mol

reactant: CC(C)=C=C(O)CCS
product: C.CC#CC(=O)CCS
reaction energy: 40 ± 3 kJ/mol
barrier: 330 ± 3 kJ/mol

reactant: CC(C)=C=C(O)CCS
product: CC(C)=C=C=CCS.O
reaction energy: 89 ± 3 kJ/mol
barrier: 339 ± 3 kJ/mol

reactant: CC(C)=C=C(O)CCS
product: C=S.CC(C)=C=C(C)O
reaction energy: 113 ± 3 kJ/mol
barrier: 354 ± 3 kJ/mol

reactant: CC(C)=C=C(O)CCS
product: CC(C)=C=C=O.CCS
reaction energy: 66 ± 3 kJ/mol
barrier: 398 ± 3 kJ/mol